Computed reactions and their energies (gas phase, no zero-point energy; products apart; ±0.4 kcal/mol)

product, reaction energy (kcal/mol)

Start: C[BH2-]C(C)C#[O+]
CBC(C)C=O	-22.8  ([1,3] hydrogen shift)
BC(C)C(C)=O	-16.4  ([1,3] shift of a group)
CBC(C)=C=O.[H][H]	-4.3  (loss of hydrogen)
CBCC(C)=O	-29.9